Calculated reactions, lowest barriers found (gas phase, electronic energies; relative to separate molecules; machine-learned potential, ±3 kJ/mol)

**C=C/C=C\SC.c1c[nH]cn1**
* CS/C=C\[C@H]1C[C@@H]2N=C[C@H]1N2, reaction energy -13 kJ/mol   activation energy 108 kJ/mol  ([4+2] cycloaddition)
* C=C[C@H]1[C@@H](SC)[C@@H]2N=C[C@H]1N2, reaction energy 1 kJ/mol   activation energy 120 kJ/mol  ([4+2] cycloaddition)
* CS/C=C\[C@H]1C[C@H]2C=N[C@@H]1N2, reaction energy -10 kJ/mol   activation energy 136 kJ/mol  ([4+2] cycloaddition)
* CS/C=C\[C@H](C)[C@H]1C=NC=N1, reaction energy -29 kJ/mol   activation energy 176 kJ/mol  (addition)
* C=C[C@H](CSC)[C@H]1C=NC=N1, reaction energy -17 kJ/mol   activation energy 196 kJ/mol  (addition)